Calculated reactions, lowest barriers found (gas phase, electronic energies; reactants and products apart; closed-shell steps only; from a machine-learned potential)

Reactant: C=C(C)OP.O=N[C@H]1C[C@H]1O
Product: CC(C)=O.O=CC/C=N/OP
Barrier: 1.00 ± 0.04 eV
Reaction energy: -1.87 ± 0.03 eV

Reactant: C=C(C)OP.O=N[C@H]1C[C@H]1O
Product: C=C(CON[C@H]1C[C@H]1O)OP
Barrier: 1.43 ± 0.04 eV
Reaction energy: -0.58 ± 0.03 eV

Reactant: C[C@H]1CC[C@@H](C)N1C
Product: C=CCCC(C)NC
Barrier: 2.94 ± 0.02 eV
Reaction energy: 0.80 ± 0.02 eV

Reactant: C[C@H]1CC[C@@H](C)N1C
Product: CC1[CH-]CC(C)[NH+]1C
Barrier: 3.25 ± 0.02 eV
Reaction energy: 3.00 ± 0.03 eV

Reactant: C#CSN=C=C(OC)SS
Product: COC(C#N)(C=C=S)SS
Barrier: 0.18 ± 0.03 eV
Reaction energy: -2.06 ± 0.03 eV

Reactant: C#CSN=C=C(OC)SS
Product: C#CS/N=C(\S)C(=S)OC
Barrier: 2.02 ± 0.09 eV
Reaction energy: -0.91 ± 0.03 eV

Reactant: C/C(F)=C(/Br)[C-]1C2=C[S+]21
Product: C/C(F)=C(/Br)C#CC=S
Barrier: 0.16 ± 0.03 eV
Reaction energy: -2.89 ± 0.03 eV

Reactant: C/C(F)=C(/Br)[C-]1C2=C[S+]21
Product: C#CC(=S)/C(Br)=C(\C)F
Barrier: 0.53 ± 0.09 eV
Reaction energy: -2.68 ± 0.03 eV

Reactant: C/C(O)=C(\O)CF
Product: C=C(O)C(C)=O.F
Barrier: 1.22 ± 0.02 eV
Reaction energy: -0.36 ± 0.02 eV

Reactant: C/C(O)=C(\O)CF
Product: C=C(O)C(C)(O)F
Barrier: 2.42 ± 0.02 eV
Reaction energy: -0.52 ± 0.02 eV

Reactant: C/C(O)=C(\O)CF
Product: C=C(O)C(=O)CF.[H][H]
Barrier: 2.96 ± 0.02 eV
Reaction energy: 0.99 ± 0.02 eV

Reactant: C/C(O)=C(\O)CF
Product: C=C=C(O)CF.O
Barrier: 3.70 ± 0.02 eV
Reaction energy: 1.35 ± 0.02 eV

Reactant: C/C(O)=C(\O)CF
Product: CC(O)=C=CF.O
Barrier: 3.90 ± 0.02 eV
Reaction energy: 1.19 ± 0.02 eV

Reactant: CC1=C(Br)C(O)ON1
Product: CC(=N)[C@]1(Br)O[C@@H]1O
Barrier: 1.63 ± 0.09 eV
Reaction energy: -0.78 ± 0.02 eV

Reactant: CC1=C(Br)C(O)ON1
Product: Cc1nocc1Br.O
Barrier: 2.16 ± 0.02 eV
Reaction energy: -0.55 ± 0.02 eV

Reactant: CC1=C(Br)C(O)ON1
Product: CC1(O)NOC=C1Br
Barrier: 2.51 ± 0.02 eV
Reaction energy: 0.13 ± 0.02 eV

Reactant: CC1=C(Br)C(O)ON1
Product: CC(=[NH+]\[O-])/C(Br)=C/O
Barrier: 2.67 ± 0.09 eV
Reaction energy: 0.24 ± 0.02 eV